Easiest reactions found, calculated (electronic energies, gas phase; reactants and products apart; closed-shell steps only; from a machine-learned potential)

reactant: CCC1(C)CCON1
product: CC.CC1=NOCC1
reaction energy: 6.7 ± 0.6 kcal/mol
barrier: 85.2 ± 2.1 kcal/mol

reactant: Cl/C=C1\C[SiH2]1.O=C1ONC1O
product: O=C1C/C(=C\Cl)[SiH2]ONC1O
reaction energy: -81.0 ± 0.8 kcal/mol
barrier: 20.6 ± 0.8 kcal/mol

reactant: Cl/C=C1\C[SiH2]1.O=C1ONC1O
product: O[C@@H]1NO[C@]1(O)[C@H](Cl)C1=C[SiH2]1
reaction energy: -5.4 ± 0.8 kcal/mol
barrier: 40.4 ± 0.8 kcal/mol

reactant: C[C@@](S)(OCN)[C@H](O)O[SiH3]
product: CC(S)(C=O)OCN.O[SiH3]
reaction energy: 13.4 ± 0.7 kcal/mol
barrier: 39.9 ± 0.7 kcal/mol

reactant: C[C@@](S)(OCN)[C@H](O)O[SiH3]
product: C=N.C[C@](O)(S)[C@H](O)O[SiH3]
reaction energy: 19.0 ± 0.7 kcal/mol
barrier: 49.1 ± 0.7 kcal/mol

reactant: C[C@@](S)(OCN)[C@H](O)O[SiH3]
product: C/C(OCN)=C(\O)O[SiH3].S
reaction energy: 20.1 ± 0.7 kcal/mol
barrier: 59.5 ± 0.7 kcal/mol

reactant: CC1C(N)=C1N
product: C/C=C(/N)C=N
reaction energy: -38.1 ± 0.4 kcal/mol
barrier: 66.4 ± 0.4 kcal/mol

reactant: CC1C(N)=C1N
product: CC1=C(N)C1=N.[H][H]
reaction energy: 20.2 ± 0.5 kcal/mol
barrier: 66.8 ± 0.4 kcal/mol

reactant: CC1C(N)=C1N
product: C/C=C(\N)C=N
reaction energy: -37.7 ± 0.4 kcal/mol
barrier: 68.3 ± 0.5 kcal/mol

reactant: CC1C(N)=C1N
product: CC1=C(N)C1N
reaction energy: -3.0 ± 0.4 kcal/mol
barrier: 74.4 ± 0.5 kcal/mol

reactant: CC1C(N)=C1N
product: C.N=C1C=C1N
reaction energy: 8.7 ± 0.4 kcal/mol
barrier: 75.3 ± 0.5 kcal/mol

reactant: CC1C(N)=C1N
product: CCC(N)=C=N
reaction energy: -21.4 ± 0.4 kcal/mol
barrier: 76.8 ± 0.5 kcal/mol

reactant: CC1C(N)=C1N
product: CC1C(=N)C1=N.[H][H]
reaction energy: 31.6 ± 0.5 kcal/mol
barrier: 77.4 ± 0.6 kcal/mol

reactant: CCC=C=C(F)SN(C)C
product: C=NC.CC/C=C\C(F)=S
reaction energy: -12.0 ± 0.7 kcal/mol
barrier: 32.8 ± 0.7 kcal/mol

reactant: CCC=C=C(F)SN(C)C
product: CCC#CC(F)=S.CNC
reaction energy: 6.5 ± 0.7 kcal/mol
barrier: 48.8 ± 0.7 kcal/mol

reactant: CCC=C=C(F)SN(C)C
product: CC/C=C(\C(F)=S)N(C)C
reaction energy: -27.3 ± 0.7 kcal/mol
barrier: 50.3 ± 0.8 kcal/mol

reactant: CCC=C=C(F)SN(C)C
product: C#CC(F)SN(C)C.C=C
reaction energy: 31.7 ± 0.7 kcal/mol
barrier: 59.7 ± 0.8 kcal/mol

reactant: CCC=C=C(F)SN(C)C
product: C/C=C/C#CSN(C)C.F
reaction energy: 5.2 ± 0.7 kcal/mol
barrier: 63.6 ± 0.7 kcal/mol

reactant: CCC=C=C(F)SN(C)C
product: CN(C)SC1(F)C=CCC1
reaction energy: -32.3 ± 0.7 kcal/mol
barrier: 111.1 ± 0.7 kcal/mol

reactant: CC(CO)C(C)(C)C(N)=O
product: C[C@@H]1CO[C@@](N)(O)C1(C)C
reaction energy: 6.5 ± 0.7 kcal/mol
barrier: 37.9 ± 0.7 kcal/mol

reactant: CC(CO)C(C)(C)C(N)=O
product: CC(CO)C(C)(C)C(=N)O
reaction energy: 13.8 ± 0.7 kcal/mol
barrier: 45.0 ± 0.7 kcal/mol

reactant: CC(CO)C(C)(C)C(N)=O
product: C=O.CCC(C)(C)C(N)=O
reaction energy: 20.1 ± 0.7 kcal/mol
barrier: 90.5 ± 0.7 kcal/mol

reactant: CC1(P)CC1=O.CC1C(N)=C1Cl
product: CC1=C(N)[C@@]1(Cl)[C@@]1(O)C[C@]1(C)P
reaction energy: -39.1 ± 0.8 kcal/mol
barrier: 9.1 ± 0.8 kcal/mol

reactant: CC1(P)CC1=O.CC1C(N)=C1Cl
product: C[C@@H]1[C@H](Cl)[C@@]1(N)P[C@]1(C)CC1=O
reaction energy: -49.7 ± 0.8 kcal/mol
barrier: 30.2 ± 0.9 kcal/mol

reactant: CC1=C(C)C(O)(F)C1
product: CC1=C(C)C(=O)C1.F
reaction energy: 3.6 ± 0.6 kcal/mol
barrier: 37.3 ± 0.6 kcal/mol

reactant: CC1=C(C)C(O)(F)C1
product: C=C(C)/C(C)=C(\O)F
reaction energy: -0.4 ± 0.6 kcal/mol
barrier: 43.8 ± 0.6 kcal/mol

reactant: CC1=C(C)C(O)(F)C1
product: C/C=C(\C)CC(=O)F
reaction energy: -21.1 ± 0.6 kcal/mol
barrier: 70.7 ± 0.6 kcal/mol